Computed reactions, easiest found (gas phase, electronic energies; relative to separate molecules; products apart, ions in contact; closed-shell steps only)

reaction, barrier, reaction energy (eV)
C=C1CBC(C)N1C>>C=C1C[BH2-]CC=[N+]1C  1.23 ± 0.02  0.75 ± 0.02
C=C1CBC(C)N1C>>C=C1C=[BH-]C(C)[NH+]1C  2.19 ± 0.02  0.82 ± 0.02
C=C1CBC(C)N1C>>C=C1C[BH-]2CC2[NH+]1C  2.79 ± 0.03  1.23 ± 0.02
C=C1CBC(C)N1C>>C=BC(C)N(C)C=C  2.99 ± 0.03  1.58 ± 0.02
CC1(O)CC(=O)CO1>>CC(=O)CC(=O)CO  1.91 ± 0.01  0.19 ± 0.01
CC1(O)CC(=O)CO1>>C=C(O)COC(C)=O  2.19 ± 0.01  0.10 ± 0.01
CC1(O)CC(=O)CO1>>CC1=CC(=O)CO1.O  2.53 ± 0.02  0.41 ± 0.01
CC1(O)CC(=O)CO1>>C=C(O)CC(=O)CO  2.84 ± 0.01  0.63 ± 0.01
CC1(O)CC(=O)CO1>>CC1(O)C=C(O)CO1  3.41 ± 0.02  0.53 ± 0.01
CC1(O)CC(=O)CO1>>CC1(O)CC(O)=CO1  3.52 ± 0.02  0.64 ± 0.01
CSC(=O)N(S)CO>>C=O.CS/C(O)=N\S  1.45 ± 0.02  1.49 ± 0.02
CSC(=O)N(S)CO>>C=O.CS/C(O)=N/S  2.19 ± 0.02  1.53 ± 0.02
CSC(=O)N(S)CO>>CS/C(=N\CO)OS  2.28 ± 0.02  1.32 ± 0.02
CSC(=O)N(S)CO>>CSC1(O)OCN1S  2.74 ± 0.02  1.40 ± 0.03
CSC(=O)N(S)CO>>CSC=O.O/C=N\S  3.92 ± 0.02  1.02 ± 0.02
C=NOC(CC)(CC)C(C)=N>>CCC(CC)=C(C)NCN=O  2.03 ± 0.04  0.77 ± 0.03
C=NOC(CC)(CC)C(C)=N>>C/C=C(\CC)C(C)=N.CN=O  2.46 ± 0.03  1.16 ± 0.03
C=NOC(CC)(CC)C(C)=N>>C#N.CCC(O)(CC)C(C)=N  2.48 ± 0.03  -1.13 ± 0.03
C=NOC(CC)(CC)C(C)=N>>C/C=C(/CC)C(C)=N.C=NO  2.74 ± 0.03  0.70 ± 0.03
C=NOC(CC)(CC)C(C)=N>>C=NOC(CC)(CC)C(=C)N  4.04 ± 0.03  0.17 ± 0.03
CC(N)C(=S)C=N>>CC1[NH2+]NC=C1[S-]  2.40 ± 0.02  2.00 ± 0.02
CC(N)C(=S)C=N>>CC=N.NC=C=S  2.43 ± 0.02  1.43 ± 0.02
CC(N)C(=S)C=N>>C/C(N)=C(\S)C=N  2.46 ± 0.09  -0.49 ± 0.02
CC(N)C(=S)C=N>>CC1(N)S/C1=C/N  2.97 ± 0.09  0.25 ± 0.02
OC1=CC/1=N/P.PN=C=CS>>OC1=CC/1=[NH+]/P.PN=C=C[S-]  0.06 ± 0.03  0.01 ± 0.03
OC1=CC/1=N/P.PN=C=CS>>O=C1C=C1N=P.PN/C=C/S  0.50 ± 0.04  -0.50 ± 0.03